Lowest calculated barriers found (gas phase, electronic energies; products apart; closed-shell steps only; ±1.5 kJ/mol)

Reactions of C[C@@H]1OC[C@@H](O)[C@]1(C)O

| product | reaction energy (kJ/mol) | barrier (kJ/mol) |
|---|---|---|
| C=C[C@@](C)(O)[C@H](O)CO | +43 | 282 |
| C=C1[C@H](O)CO[C@H]1C.O | +71 | 299 |
| C.C[C@@H]1OC[C@@H](O)C1=O | +41 | 371 |
| C[C@H](OCC=O)[C@@H](C)O | +53 | 385 |
| CO[C@@H](C)[C@@](C)(O)C=O | +33 | 429 |